Easiest reactions found, calculated (electronic energies, gas phase; products apart; from a machine-learned potential, ±3 kJ/mol)

NC(O)C(=S)/N=C\CS
- N[C@@H](O)/C(S)=N/[C@@H]1CS1: Ea = 78 kJ/mol   ΔE 11 kJ/mol
- N=CO.S=C=NCCS: Ea = 168 kJ/mol   ΔE -2 kJ/mol
- NC=O.S=C=NCCS: Ea = 172 kJ/mol   ΔE -47 kJ/mol

CCC(=S)C1CCN=C1N
- CC/C(S)=C\CCN=C=N: Ea = 186 kJ/mol   ΔE 88 kJ/mol
- C/C=C(\[S-])C1CCNC1=[NH2+]: Ea = 224 kJ/mol   ΔE 51 kJ/mol
- CCC(=S)C1CCNC1=N: Ea = 225 kJ/mol   ΔE 10 kJ/mol
- CC[C@@]1(S)NC2=NCC[C@H]21: Ea = 258 kJ/mol   ΔE 117 kJ/mol

CSCC(C(C)=N)=C(C)C
- C=C(C(C)=N)C(C)C.C=S: Ea = 185 kJ/mol   ΔE 113 kJ/mol
- C=C(C)C(=C)C(C)=N.CS: Ea = 232 kJ/mol   ΔE 100 kJ/mol
- C=C(N)C(CSC)=C(C)C: Ea = 275 kJ/mol   ΔE 10 kJ/mol

N=C/N=C(/N)CF
- N/C=N\C(N)=C\F: Ea = 118 kJ/mol   ΔE 33 kJ/mol
- N=CNC(=N)CF: Ea = 196 kJ/mol   ΔE 6 kJ/mol

CCCC(=C=NOC)CP
- C=O.CCCC(C#N)CP: Ea = 81 kJ/mol   ΔE -198 kJ/mol

CNC1=CC1O
- CN[C]/C=C\O: Ea = 118 kJ/mol   ΔE -38 kJ/mol
- C=C(C=O)NC: Ea = 145 kJ/mol   ΔE -178 kJ/mol
- CNC1(O)C=C1: Ea = 203 kJ/mol   ΔE 17 kJ/mol
- CN=C1C=C1.O: Ea = 277 kJ/mol   ΔE 71 kJ/mol